Calculated reaction energies (gas phase, no zero-point energy; products apart; from a machine-learned potential, ±0.8 kcal/mol)

C[C@@:1]12CSC1=C(O)[C@@:2]2(P)CN>>C[C:1]1=C(/C(O)=[C:2](\P)CN)SC1
broken C1–C2
ΔE = -33 kcal/mol

C[C@@]12CSC1=[C:1]([OH:2])[C@@:3]2(P)[CH2:4][NH2:5]>>CC1([C:3](P)=[CH2:4])CSC1=[C:1]=[O:2].[NH3:5]
broken C1–C3, O2–H6, C4–N5; formed N5–H6
ΔE = -10 kcal/mol

C[C@@]12CS[C:1]1=C(O)[C@@:2]2(P)[CH2:3][NH2:4]>>C[C@@]12CS[C@@H:1]1C(O)=[C:2]2P.[CH2:3]=[NH:4]
broken C2–C3, N4–H5; formed C1–H5
ΔE = -1 kcal/mol

C[C@@]12CS[C:1]1=C([OH:2])[C@@]2(P)CN>>C[C@@]12CS[C@@H:1]1C(=[O:2])[C@@]2(P)CN
broken O2–H3; formed C1–H3
ΔE = -34 kcal/mol

C[C@@]12CSC1=[C:1]([OH:2])[C@@:3]2(P)CN>>C[C@@]1([C@H:3](P)CN)CSC1=[C:1]=[O:2]
broken C1–C3, O2–H4; formed C3–H4
ΔE = -24 kcal/mol